Calculated barriers for different R in [R]C1CC1=O ([1,3] shift of a group) (gas phase, no zero-point energy; lowest routes found; machine-learned potential, ±0.019 eV)

R = fluoro: O=C1CC1F → C=C1OC1F

| R | barrier relative to R = H (eV) | reaction energy (eV) |
|---|---|---|
| amino | -1.27 | -0.03 |
| fluoro | -0.23 | -0.04 |
| methyl | -0.14 | 0.28 |
| bromo | -0.03 | 0.33 |
| H | 0.00 | 0.43 |
| difluoromethyl | 0.11 | 0.41 |
(R = H: 1.82 eV)